Computed reactions, easiest found (electronic energies, gas phase; relative to separate molecules; products apart, ions in contact; closed-shell steps only; from a machine-learned potential)

{"reactant": "N[C@@H]1C[C@](O)(Cl)C1", "reactions_kcal_mol": [{"product": "Cl.NC1CC(=O)C1", "reaction_energy": 8.1, "barrier": 33.9, "error": 0.5, "type": "loss of hydrogen chloride"}, {"product": "Cl.NC1C=C(O)C1", "reaction_energy": 21.6, "barrier": 39.5, "error": 0.5, "type": "loss of hydrogen chloride"}, {"product": "N.OC1(Cl)C=CC1", "reaction_energy": 22.2, "barrier": 68.0, "error": 0.5, "type": "loss of ammonia"}, {"product": "CC(N)CC(=O)Cl", "reaction_energy": -21.5, "barrier": 76.8, "error": 0.5}, {"product": "NC1C=C(Cl)C1.O", "reaction_energy": 20.7, "barrier": 79.5, "error": 0.5, "type": "loss of water"}]}

{"reactant": "C#C/N=C/SC.CC(Br)C=C=N", "reactions_kcal_mol": [{"product": "C#CN[C@H](SC)[C@@H](C#N)[C@H](C)Br", "reaction_energy": -38.8, "barrier": 13.2, "error": 0.8, "type": "addition"}, {"product": "C/C=C/C#N.C=C=N/C=[S+]\\C.[Br-]", "reaction_energy": -4.4, "barrier": 15.8, "error": 0.9, "type": "loss of bromide"}, {"product": "C/[S+]=C/N=C=C/C([NH-])=C/C(C)Br", "reaction_energy": 5.4, "barrier": 25.5, "error": 2.2, "type": "addition"}, {"product": "CS[C@H]1N=C=CC(=N)[C@@H]1[C@@H](C)Br", "reaction_energy": -27.2, "barrier": 28.2, "error": 0.9, "type": "[4+2] cycloaddition"}]}

{"reactant": "C/C=C(\\CO)C(C)(C)N", "reactions_kcal_mol": [{"product": "C=CC(=C)C(C)(C)N.O", "reaction_energy": 11.0, "barrier": 66.4, "error": 0.7, "type": "loss of water"}, {"product": "CCC1(CO)NC1(C)C", "reaction_energy": 5.8, "barrier": 73.2, "error": 0.6}]}

{"reactant": "C=C(C)OC#CC#CC", "reactions_kcal_mol": [{"product": "C=C=C.CC#CC=C=O", "reaction_energy": 3.7, "barrier": 45.2, "error": 0.4}, {"product": "C=C(C)C(=C=O)C#CC", "reaction_energy": -37.7, "barrier": 52.5, "error": 2.0, "type": "[1,3] shift of a group"}, {"product": "C=C=C=C=COC(=C)C", "reaction_energy": 2.0, "barrier": 78.2, "error": 0.4, "type": "[1,5] hydrogen shift"}]}